Addition, calculated (gas phase, no zero-point energy; relative to separate molecules; closed-shell steps only; ±0.8 kcal/mol)

(reaction energy; kcal/mol)
- O=C(Cl)C1=NS1.O=C1CNS1 → O=C1CN(C2(C(=O)Cl)NS2)S1: -32
- CC(N)(F)C=S.CC1NN=C1P → C[C@H]1NN=C1P[C@@H](S)[C@](C)(N)F: -28
- N/C=C(/Cl)Br.[SiH3]C/C=C/S → [SiH3]CC(CS)N/C=C(/Cl)Br: -18
- CC(S)CC#N.S=C1C(Br)=NN2SN12 → C[C@H](S)C=C=NS[C@@H]1C(Br)=NN2SN12: 20
- C=C=C=O.CC(=O)NN1NO1 → C#CC(=O)C(C)(O)NN1NO1: -10
- CC(C)=C(F)S.COC1CNO1 → CO[C@H]1CN([C@@](F)(S)C(C)C)O1: -25
- CB1CC1C=O.SC=C1COC1 → CB1C/C1=C/OC1(CS)COC1: -3
- CC(N)=O.CPC(=O)CF → C/P=C(/CF)OC(C)(N)O: 11
- C=C(C)C(=O)Cl.CPOOCO → C/C(CP(C)OOCO)=C(/O)Cl: -13
- N/C=C(/Cl)Br.[SiH3]C/C=C/S → N=C[C@](Cl)(Br)[C@@H](S)CC[SiH3]: -23
- CC(S)ON=S.CNCSCN → CNCSCNSNOC(C)S: -12
- CCC=C=O.ClC1N=CCO1 → CC/C=C(\O)N1C=COC1Cl: -14
- CCC=C=O.ClC1N=CCO1 → C/C=C\C(=O)[C@H]1CO[C@@H](Cl)N1: -23
- N/C=C(/Cl)Br.[SiH3]C/C=C/S → NCC(Cl)(Br)[SiH2]C/C=C/S: -30
- CCCCC=O.FC12CN1[C]O2 → CCCCC(O)[N+]12[C]OC1(F)[CH-]2: 23
- CCCCF.O=C=C(Cl)C=S → CCC(CF)C(=O)/C(Cl)=C\S: -30
- COC(N)=S.ONCOP → COC(N)SPOCNO: -11
- CBC=C(O)O.SC1=CS1 → CB[C@H](C(=O)O)[C@@H]1S[C@H]1S: -63
- C=NBC.CCCN=C=S → C=NB(C)/C(S)=N\CCC: -9
- C#CCF.CNC1CP1C → C[NH+](/C=[C-]/CF)C1CP1C: 19
- C=C(C)N[SiH3].C=C1CNN1O → C/C(CC1(C)CNN1O)=N\[SiH3]: -26
- C/C(O)=C\ON.C[SiH](Br)C#N → C=C(O)[C@H](ON)C(=N)[Si@H](C)Br: -2
- CC(=O)C(F)Br.ON1NC1=S → C[C@](O)(SC1=NN1O)[C@H](F)Br: -11
- CCC(N)N=O.CS/C(P)=C/F → CC/C(N)=N\O[C@H](F)[C@@H](P)SC: -44
- N#CC1(F)C=N1.NC1C=CC1 → N#C[C@]1(F)CN1[C@@H]1C=C(N)C1: -37